Isomers by computed energy, kcal/mol (electronic energies, gas phase; best shapes found; ±0.6 kcal/mol)

isomer,energy
C=C=C1C=CC(S)=N1,0
C=CC1=NC1C=C=S,33
C=C=C1C2C=C(S)N12,72

isomer,energy
CC1(C)CCOCC1,0
CC(C)CCCC=O,2
CC(C)[C@@H]1CO[C@H]1C,18
C=COCCC(C)C,19

isomer,energy
C=NNC(C)(F)Br,0
C/N=N/C(C)(F)Br,4
C/N=N/C(F)CBr,6
C/C(F)=N\N(C)Br,19

isomer,energy
N=C1C[C@@H](O)[C@@H](O)C1,0
C[C@@]1(N)CC(=O)[C@H]1O,12
C=C(N)C/C(O)=C/O,13

isomer,energy
CC/C(=C/N)[C@@H]1[C@H]2C[Si@H]21,0
CCC#CCC[SiH2]C=N,4
CCC1=C=CC[SiH2]C1N,5
CCC#C[C@@H]1C[SiH2][C@H]1N,6
CCC1=[C-][C@@H]2C[SiH2][C@H]1[NH2+]2,33

isomer,energy
C[C@@H]1S[C@H](C)[C@]1(C)S,0
C[C@@H](S)[C@]1(C)S[C@@H]1C,1
C=C[C@@](C)(S)[C@@H](C)S,8